Loss of hydrogen chloride, calculated (gas phase, electronic energies; products apart; closed-shell steps only)

barrier, reaction energy in kJ/mol
O=C=C(Cl)C1=NC(Cl)NS1>>Cl.O=C=C(Cl)c1ncns1  71 ± 3  -48 ± 3
C=C=C[C@H]1[C@@H](O)[C@@]1(N)Cl>>C=C=C/C=C(\N)C=O.Cl  139 ± 3  -53 ± 3
O=C1C[C@](Cl)(Br)S[C@]12C=C2F>>Cl.O=C1C=C(Br)SC12C=C2F  172 ± 3  27 ± 3
C/C=C(\CCl)C(C)(O)CCl>>C=CC(=C)C(C)(O)CCl.Cl  186 ± 3  75 ± 3
NCCCC(=O)Cl>>Cl.NCCC=C=O  199 ± 2  125 ± 2
C#C[SiH2]C(C)(Cl)CC(=C)C>>C#C[SiH2]C(=C)CC(=C)C.Cl  215 ± 3  74 ± 3
C#C[SiH2]C(C)(Cl)CC(=C)C>>C#C[SiH2]/C(C)=C\C(=C)C.Cl  226 ± 3  70 ± 3
CC1=COC(CCl)NC1>>C=C1NCC(C)=CO1.Cl  286 ± 3  73 ± 3
C#C[SiH2]C(C)(Cl)CC(=C)C>>C#C/[SiH]=C(/C)CC(=C)C.Cl  292 ± 9  153 ± 3
CC(C)/C(Cl)=C\O>>CC(C)=C=CO.Cl  309 ± 2  121 ± 2